[1,5] shift of a group: 6 computed examples (electronic energies, gas phase; closed-shell steps only; machine-learned potential, ±3 kJ/mol)

barrier, reaction energy in kJ/mol
C=C/C=C(CO)\C(Cl)=N\C>>C=C(/C=C/CO)/C(Cl)=N/C  396  8
C=C1COC(C)=N1>>CC(=O)N=C1CC1  229  112
O=C=NC1=CC1Cl>>O=C(Cl)N=C1C=C1  103  26
CC1=CC=C(CCl)CC1>>C=C1C=CC(C)(Cl)CC1  184  -8
C/C=N\C(=C=CO)OC>>C#C/C(=N\C(C)O)OC  184  -42
C=C/C=C(CO)\C(Cl)=N\C>>CN=C=C(/C=C\CCl)CO  153  55